Addition: 10 computed examples (electronic energies, gas phase; relative to separate molecules; closed-shell steps only; ±0.8 kcal/mol)

(barrier, reaction energy; kcal/mol)
C=C(C)C#N.CC1(O)C=CN1 | CC(C)(C#N)[C@H]1C=N[C@@]1(C)O | 33.1 | -31.4
C=CC(Cl)=C=O.C[SiH2]C1CO1 | C=C/C(Cl)=C/O[Si@H](C)[C@@H]1CO1 | 18.0 | -55.6
CC(Cl)=C=C=O.NNC1C=CC1 | C[C@](Cl)(C=C=O)[C@H]1C=C[C@@H]1NN | 27.8 | -35.6
C=CCC1=NC1.CCOC(N)=S | C=CCC1=CN1C(N)(S)OCC | 49.8 | 35.8
C=CC[SiH2]C.CNCSCF | C[SiH2]CC(C)N(C)CSCF | 75.6 | -22.4
CC(S)C=N.CCNN(C)O | CCNN(C)O[C@H](N)[C@@H](C)S | 39.0 | -18.9
CO/C(N)=C\N.S/C(Cl)=C1\CO1 | CO[C@H](N)[C@H](N)[C@@]1(C(=S)Cl)CO1 | 7.4 | -42.8
C#CC1COC1.CC1=C[SiH]1O | C=C1[C@H](/C=C/C2COC2)[Si@H]1O | 36.8 | -29.4
C=C([SiH3])NO.N=CC1CO1 | C=C([SiH3])NO[C@H](N)[C@@H]1CO1 | 32.2 | -19.6
C=CC[SiH2]C.CNCSCF | C[SiH2]CCCN(C)CSCF | 57.0 | -19.2